Loss of water, calculated (gas phase, no zero-point energy; products apart; closed-shell steps only)

barrier, reaction energy in kJ/mol
NC(N)CCCNO → N=CCCC(N)N.O: 253 ± 2, -108 ± 2
CN(O)C1=C(Cl)OCC=C1 → C=NC1=C(Cl)OCC=C1.O: 206 ± 9, -98 ± 3
CC(C)C(C)(O)NC1=CC1 → C/C(=N/C1=CC1)C(C)C.O: 235 ± 3, 62 ± 3
C[C@H](O)[C@H](C)PO → C/C=C(\C)PO.O: 278 ± 2, 51 ± 2
CC[C@](C)(O)[Si@@H](C)SC → C=C(CC)[SiH](C)SC.O: 268 ± 3, 40 ± 3
CCOC(=O)CC(C)(O)S → CCOC(=O)CC(C)=S.O: 150 ± 3, 62 ± 3
C/C=N\CC(=C=NO)NC → C/C=N\C/C(C#N)=N\C.O: 66 ± 3, -191 ± 3
C=C(CCN)C(C)(O)F → C=C(F)C(=C)CCN.O: 330 ± 3, 82 ± 3
CC(C)[C@](C)(N)[C@H](N)O → CC(C)C(C)(N)C=N.O: 234 ± 3, 61 ± 3
C/C(S)=C(/N)O → CC(S)=C=N.O: 273 ± 2, 110 ± 2
C=C1CC(O)(O)OC1(C)Br → C=C1CC(=O)OC1(C)Br.O: 179 ± 3, 12 ± 3
NC[C@]1(S)C[C@H](O)O1 → NCC1(S)C=CO1.O: 336 ± 2, 125 ± 2
CN(O)C(Cl)C=O → C=NC(Cl)C=O.O: 265 ± 2, -84 ± 2
C=C(SC(N)N)C(C)CO → C=C(C)C(=C)SC(N)N.O: 282 ± 3, 32 ± 3
C[C@H](Cl)C[C@]1(Br)CN1O → C[C@H](Cl)C[C@]1(Br)C=N1.O: 273 ± 3, -58 ± 3